Isomers, calculated energies in kJ/mol (gas phase, electronic energies; best shapes found)

N=CC(=O)SCCl < ClCSC1=CNO1 < ClC/[S+]=C1\C[N-]O1 < ClCSC1[C]NO1
0, 277 ± 2, 386 ± 2, 401 ± 2

CC1=[N+](C)C=CCCO1 < C/C=C/C=[N+](/C)C(C)=O < CC(=O)/[N+](C)=C\C1CC1
0, 8 ± 3, 53 ± 3

CC[C@@H](C)C[C@@H](O)CF < COC(CF)CC(C)C < COCC(CF)C(C)C
0, 35 ± 3, 43 ± 3

N/C(S)=C1\CC1C/C=C(\O)Cl < C[C@H]1C2(C=C2)[C@](N)(S)[C@]1(O)Cl < C=C[C@@](O)(Cl)[C@@](N)(S)C1=CC1 < C=C[C@@](O)(Cl)[C@@]([NH3+])([S-])C1=CC1
0, 55 ± 3, 79 ± 3, 139 ± 3

O=C1C=CP=C1O < O=C1C=CPC1=O < O=C=C/C=P\C=O < O=C1PC=C=C1O
0, 6 ± 2, 88 ± 2, 210 ± 2

C[C@@H]1CCC[C@@H]1[SiH3] < C/C=C(/[SiH3])CCC < C/C=C\CCC[SiH3]
0, 51 ± 2, 59 ± 2

CB1CCC1(C)C < C=C(C)CCBC < CBC1CC1(C)C < C=BCCC(C)C < C=BC(C)(C)CC
0, 6 ± 2, 11 ± 2, 68 ± 2, 76 ± 2

N=CCOC(O)C(=S)Cl < S=C(Cl)C1OCCNO1 < S/C(Cl)=C1\OCCNO1 < S[C@@]1(Cl)[C@H]2OCCN1O2 < O=NCCO/C=C(\S)Cl < [SH+]=C(Cl)C1OCC[N-]O1
0, 118 ± 3, 145 ± 3, 166 ± 3, 209 ± 3, 320 ± 9

CC(=O)OCNCl < CC(=O)ONCCl < C=C(O)ONCCl
0, 40 ± 2, 166 ± 2

C[C@@H]1CCO[C@@]1(C)C=O < CCCCCC(=O)C=O < C=C(C=O)OCCCC
0, 9 ± 2, 67 ± 2